Computed reactions, easiest found (gas phase, electronic energies; products apart; closed-shell steps only; machine-learned potential)

Reactions of BC[C@](C)(C(C)C)[C@H](O)CC
  BC.CC/C(O)=C(/C)C(C)C   barrier 384 ± 9 kJ/mol, energy change 62 ± 3 kJ/mol